Calculated reaction energies (gas phase, no zero-point energy; relative to the pair in contact; products in contact; closed-shell steps only; from a machine-learned potential, ±0.6 kcal/mol)

**C[O-].FC(F)(F)c1ccc(C2CN2)cc1**
→ CO.FC(F)(F)c1ccc([C-]2CN2)cc1: ΔE = +9 kcal/mol  (hydrogen transfer between molecules)
→ COCN[CH-]c1ccc(C(F)(F)F)cc1: ΔE = -11 kcal/mol

**C1CN1.O=P([O-])(O)O**
→ [O-]P(O)(O)(O)C1CN1: ΔE = +44 kcal/mol  (addition)
→ [NH-]CCOP(=O)(O)O: ΔE = +48 kcal/mol

**C=[O+]C.O=CC1CN1**
→ C/[O+]=C\C1CN1.C=O: ΔE = 0 kcal/mol  (substitution at carbon)